Computed reactions, easiest found (gas phase, electronic energies; reactants and products apart; closed-shell steps only)

From C=C=C=C(F)C=O

| product | reaction energy (kcal/mol) | barrier (kcal/mol) |
|---|---|---|
| C=CC#CF.[C-]#[O+] | 8.2 ± 0.5 | 45.5 ± 0.6 |
| CC#CC(F)=C=O | 1.4 ± 0.5 | 68.6 ± 0.5 |
| C#CC#CC=O.F | 16.4 ± 0.5 | 74.8 ± 0.6 |


From CC(CC(C)(C)C)C(=O)N=[N+]=[N-]

| product | reaction energy (kcal/mol) | barrier (kcal/mol) |
|---|---|---|
| CC(CC(C)(C)C)N=C=O.N#N | -53.8 ± 0.8 | 28.6 ± 0.8 |
| CC(CC(C)(C)C)/N=N\N=C=O | 16.1 ± 0.8 | 75.2 ± 0.9 |


From CC(=O)Cc1cnco1

| product | reaction energy (kcal/mol) | barrier (kcal/mol) |
|---|---|---|
| C/C(O)=C\c1cnco1 | 7.0 ± 0.6 | 64.0 ± 0.6 |
| C=C(O)Cc1cnco1 | 10.7 ± 0.6 | 69.3 ± 0.6 |
| CC1=C[C@H]2OC=N[C@H]2O1 | 8.3 ± 0.6 | 69.5 ± 0.6 |
| O=C1CC2(C=NCO2)C1 | 25.0 ± 0.6 | 69.7 ± 0.6 |
| CC(C=O)c1cnco1 | 5.7 ± 0.6 | 70.7 ± 0.6 |
| CC(=O)C=C=C/N=C\O | 32.4 ± 0.7 | 80.8 ± 0.7 |
| C=C1CN=CO1.C=C=O | 41.4 ± 0.6 | 82.0 ± 0.6 |
| C=C=O.Cc1cnco1 | 25.6 ± 0.6 | 89.4 ± 0.6 |
| C.O=C=Cc1cnco1 | 24.5 ± 0.6 | 90.9 ± 0.6 |
| CC(=O)/C=C1/C=NCO1 | 11.7 ± 0.6 | 91.1 ± 0.6 |


From NC(=O)N1N=CS1.NC/C(O)=C/Cl

| product | reaction energy (kcal/mol) | barrier (kcal/mol) |
|---|---|---|
| NCC(=O)C(Cl)N1CSN1C(N)=O | -9.6 ± 0.9 | 35.8 ± 0.9 |
| NC[C@]1(O)[C@@H](Cl)N(C(N)=O)N1C=S | -31.4 ± 0.9 | 39.8 ± 0.9 |


From CC(OCN)SS

| product | reaction energy (kcal/mol) | barrier (kcal/mol) |
|---|---|---|
| C=N.CC(O)SS | 18.2 ± 0.5 | 30.0 ± 0.5 |
| CC(OCN)[SH]=S | 21.4 ± 0.5 | 53.6 ± 0.5 |
| CC=O.NCSS | 9.3 ± 0.5 | 54.8 ± 0.6 |
| C=CSS.NCO | 19.8 ± 0.5 | 75.0 ± 0.5 |


From C=NC(CC)CON

| product | reaction energy (kcal/mol) | barrier (kcal/mol) |
|---|---|---|
| C=O.CC/C=N/CN | -21.9 ± 0.6 | 52.1 ± 2.1 |
| CCC1CONCN1 | -8.6 ± 0.6 | 56.1 ± 0.6 |


From N#CCc1cnco1

| product | reaction energy (kcal/mol) | barrier (kcal/mol) |
|---|---|---|
| [C-]#[N+]/C=C(\O)CC#N | 26.8 ± 0.6 | 66.1 ± 0.6 |
| N#C[C@H]1[C@@H]2N=CO[C@H]12 | 23.8 ± 0.6 | 76.0 ± 0.6 |
| C1=NC1c1cnco1 | 41.6 ± 0.6 | 77.8 ± 2.1 |
| N#CCC1C#[N+][CH-]O1 | 68.7 ± 0.6 | 81.1 ± 0.6 |
| N#CC=C=C/N=C\O | 38.0 ± 0.6 | 87.3 ± 0.6 |
| N#CCC=C=NC=O | 28.4 ± 0.6 | 88.7 ± 0.6 |
| N#C/C=C1\C=NCO1 | 11.0 ± 0.6 | 90.2 ± 0.6 |
| [C]1Cc2ocnc2N1 | 52.9 ± 0.6 | 103.7 ± 0.6 |


From C#CC(C#C)(CC)CC

| product | reaction energy (kcal/mol) | barrier (kcal/mol) |
|---|---|---|
| C#CC(=C=C)CC.C=C | 22.4 ± 0.4 | 56.8 ± 0.4 |
| C#CC1(CC)C=C1CC | 12.2 ± 0.4 | 78.3 ± 2.0 |